Computed reactions and their energies (gas phase, no zero-point energy; ±0.6 kcal/mol)

# CC1=NC(=O)OC2ON12
- C/C(N=C=O)=N/OC=O: energy change -28.8 kcal/mol
- CC1=NC2OC(=O)N1O2: energy change -6.2 kcal/mol  ([1,3] shift of a group)
- Cc1nc(=O)on1C=O: energy change -35.2 kcal/mol